Calculated reactions (gas phase, electronic energies; from a machine-learned potential, ±0.5 kcal/mol)

C=C(C)N(CO[SiH3])OCC
  CC(C)=NCO[SiH3].CC=O   Ea = 36 kcal/mol
  CCON1CO[SiH2]CC1C   Ea = 46 kcal/mol
  CC1(C)CCON1CO[SiH3]   Ea = 96 kcal/mol


C=C1CC[C@H](C)[C@H](C)O1
  C=CC(C)CCC(C)=O   Ea = 48 kcal/mol
  C=CCCC(C)C(C)=O   Ea = 95 kcal/mol


N=CC1CC(=O)C1
  C=C=O.C=CC=N   Ea = 50 kcal/mol
  C=C1CC=CNO1   Ea = 56 kcal/mol
  O[C@@]12C[C@@H](C=N1)C2   Ea = 66 kcal/mol
  CC1C=NC(=O)C1   Ea = 82 kcal/mol
  N=CC1C=C(O)C1   Ea = 82 kcal/mol
  CC(C=N)C=C=O   Ea = 83 kcal/mol
  C#N.O=C1CCC1   Ea = 104 kcal/mol


COC(C)(O)C=S
  C/C(O)=C\S.C=O   Ea = 43 kcal/mol
  CC(=O)C=S.CO   Ea = 47 kcal/mol
  CO[C@]1(C)O[C@@H]1S   Ea = 54 kcal/mol
  CC(O)=C=S.CO   Ea = 74 kcal/mol
  C.COC(=O)C=S   Ea = 84 kcal/mol


C/N=C/B(C)C
  C#[N+][B-](C)(C)C   Ea = 45 kcal/mol
  C=[B-](C)[N+](=C)C   Ea = 59 kcal/mol
  C.C=[N+]1C=[B-]1C   Ea = 86 kcal/mol


C=C=C(Cl)/C(O)=C/C
  C=C1C(Cl)=C(O)C1C   Ea = 33 kcal/mol
  C=CC1(O)C(C)=C1Cl   Ea = 61 kcal/mol
  C=C=C(Cl)C(=O)CC   Ea = 64 kcal/mol
  C=C/C(O)=C(/Cl)C=C   Ea = 69 kcal/mol